Computed activation energies (gas phase, no zero-point energy; closed-shell steps only; ±1.1 kcal/mol)

From N[C@@H]1C(=O)NC(=O)[C@@H]1Cc1ccccc1

| product | barrier (kcal/mol) | kind |
|---|---|---|
| N[C@@H]1C(=O)N=C(O)[C@@H]1Cc1ccccc1 | 78.2 |  |
| NC(CCc1ccccc1)C(=O)N=C=O | 110.4 |  |